Easiest reactions found, calculated (electronic energies, gas phase; reactants and products apart; closed-shell steps only; machine-learned potential)

reaction, barrier, reaction energy (kJ/mol)
OC#CC1COC=N1 >> [O-]C#CC1COC=[NH+]1  168 ± 2  52 ± 2
OC#CC1COC=N1 >> O=C=CC1COC=N1  257 ± 2  -133 ± 2
OC#CC1COC=N1 >> O=C=C1C2COCN12  274 ± 2  38 ± 2
OC#CC1COC=N1 >> C/C(C#CO)=N\C=O  281 ± 2  -12 ± 2
OC#CC1COC=N1 >> O=C=C=C1COC=N1.[H][H]  324 ± 2  32 ± 2
NC1=CCOC(=O)S1 >> C=CC(N)=S.O=C=O  77 ± 2  -66 ± 2
NC1=CCOC(=O)S1 >> N=C=CCOC(=O)S  257 ± 2  83 ± 2
NC1=CCOC(=O)S1 >> NC(=S)/C=C\OC=O  271 ± 2  11 ± 2
NC1=CCOC(=O)S1 >> N=C=CCOC(O)=S  275 ± 2  108 ± 2
N[C@]1(C=O)S[C@H]1O >> N/C(=C/O)SC=O  103 ± 2  -4 ± 2
N[C@]1(C=O)S[C@H]1O >> NC(S)(C=O)C=O  130 ± 2  -8 ± 2
N[C@]1(C=O)S[C@H]1O >> NC(=C=O)C(O)S  165 ± 2  46 ± 2
N[C@]1(C=O)S[C@H]1O >> N=C(C=O)C(O)S  261 ± 2  9 ± 2
C=Cc1cc(=O)so1.CN[C@H]1O[C@H]1O >> CN[C@H]1O[C@H]1O[C@H](C)c1cc(=O)so1  232 ± 4  -62 ± 4
NC1OC=NC1=O >> N=C/C(O)=N\C=O  234 ± 2  50 ± 2
NC1OC=NC1=O >> N/C=N\C(=O)C=O  285 ± 2  18 ± 2
NC1OC=NC1=O >> Nc1oc[nH+]c1[O-]  321 ± 2  96 ± 2
NC1OC=NC1=O >> Nc1ocnc1O  330 ± 2  24 ± 2
CSCSSC(C)SC >> CSCSC(C)SSC  229 ± 3  5 ± 3
CSCSSC(C)SC >> CSSCSC(C)SC  233 ± 3  3 ± 3
CSCSSC(C)SC >> C=CSSCSC.CS  302 ± 9  108 ± 3
C=C1SCOCC1O >> CC1SCOCC1=O  244 ± 2  -43 ± 2
C=C1SCOCC1O >> C=C(O)C(=C)SCO  339 ± 2  22 ± 2
C=C1SCOCC1O >> O[C@]12C[C@H]1COCS2  356 ± 9  46 ± 2
C=C1SCOCC1O >> C#CC(O)COCS  369 ± 2  147 ± 2
C=C1SCOCC1O >> C=CSCOCC=O  379 ± 2  62 ± 2
C=C1SCOCC1O >> C=C(C=O)SCOC  397 ± 2  51 ± 2
C=C=C(N)C1NCCS1 >> C=C=C(N)/C=N/CCS  163 ± 3  37 ± 3
C=C=C(N)C1NCCS1 >> C1=NCCS1.CC#CN  208 ± 3  73 ± 3
C=C=C(N)C1NCCS1 >> C#C/C(N)=C/NCCS  221 ± 3  65 ± 3
C=C=C(N)C1NCCS1 >> C=CC(=N)C1NCCS1  232 ± 3  -63 ± 3
C=C=C(N)C1NCCS1 >> C=C=C(N)C1[NH2+]C[CH-]S1  316 ± 3  268 ± 3
C=C=C(N)C1NCCS1 >> C=C=C(N)C(N=C)SC  434 ± 3  84 ± 3
C=CC(N)(Br)Br.OCCC#CF >> CC(C(F)=C=CCO)C(N)(Br)Br  135 ± 4  -166 ± 4
C=CC(N)(Br)Br.OCCC#CF >> NC(Br)(Br)CCOCCC#CF  205 ± 4  -67 ± 4
C/C(Cl)=C(/N)O.O=C1OC2CN12 >> C/C(Cl)=C(/N)O[C@]1(O)O[C@@H]2CN21  158 ± 4  6 ± 4
C/C(Cl)=C(/N)O.O=C1OC2CN12 >> C/C(Cl)=C(/N)OC(=O)OC1CN1  164 ± 4  -118 ± 4
CO/C(C=N)=N/C#CCl >> COC1=CNC(Cl)=C=N1  198 ± 3  14 ± 3
CO/C(C=N)=N/C#CCl >> COC(=C=N)N=C=CCl  251 ± 3  60 ± 3
C#CCOC=N.NO[SiH2]CBr >> C#CCO[SiH](CBr)ON.C=N  205 ± 3  -104 ± 3
C#CCOC=N.NO[SiH2]CBr >> C#CCOC(N)NO[SiH2]CBr  228 ± 3  -60 ± 3